Easiest reactions found, calculated (gas phase, no zero-point energy; products apart; closed-shell steps only; machine-learned potential)

From CC(=N)C(C#N)C(C)C
* CC#N.CC(C)C=C=N, barrier 210 ± 3 kJ/mol, ΔE 133 ± 3 kJ/mol
* C/C(N)=C\C#N.C=CC, barrier 222 ± 3 kJ/mol, ΔE 91 ± 3 kJ/mol  (loss of propene)
* C/C(N)=C(/C#N)C(C)C, barrier 248 ± 3 kJ/mol, ΔE -16 ± 3 kJ/mol  ([1,3] hydrogen shift)
* C=CC.CC(=N)C=C=N, barrier 293 ± 3 kJ/mol, ΔE 198 ± 3 kJ/mol  (loss of propene)
* C=C=N.CC(C)C=C=N, barrier 348 ± 3 kJ/mol, ΔE 249 ± 3 kJ/mol
* CC(C)C1[C]NCC1=N, barrier 390 ± 9 kJ/mol, ΔE 177 ± 3 kJ/mol
* CC#N.CC(C)CC#N, barrier 395 ± 3 kJ/mol, ΔE 16 ± 3 kJ/mol
* C.CC(C)C(C#N)C#N, barrier 425 ± 3 kJ/mol, ΔE 39 ± 3 kJ/mol  (loss of methane)

---

From C=C=NC/C=C/CCl
* C=CC(CCl)CC#N, barrier 91 ± 2 kJ/mol, ΔE -133 ± 2 kJ/mol  ([3,3] sigmatropic shift)
* C=C=CCCl.CC#N, barrier 199 ± 2 kJ/mol, ΔE 9 ± 2 kJ/mol
* C=CN1CC1/C=C/Cl, barrier 269 ± 2 kJ/mol, ΔE 38 ± 2 kJ/mol
* C=C1N=CCC1CCl, barrier 276 ± 2 kJ/mol, ΔE -133 ± 2 kJ/mol
* C#CCCl.C=CN=C, barrier 292 ± 2 kJ/mol, ΔE 145 ± 2 kJ/mol
* C=C=CCN=C=C.Cl, barrier 318 ± 3 kJ/mol, ΔE 121 ± 2 kJ/mol  (loss of hydrogen chloride)
* C=C/C=C/Cl.C=C=N, barrier 336 ± 2 kJ/mol, ΔE 66 ± 2 kJ/mol

---

From CC[C@](C)(Br)[C@@H]1C[C@@H]1C
* C[C@H]1C[C@H]1C(C)(C)CBr, barrier 241 ± 3 kJ/mol, ΔE 7 ± 3 kJ/mol
* CCC(C)(Br)C=C(C)C, barrier 284 ± 9 kJ/mol, ΔE -40 ± 3 kJ/mol
* C=C(C)CC(C)(Br)CC, barrier 287 ± 9 kJ/mol, ΔE -41 ± 3 kJ/mol
* C/C=C(/C)C(C)(Br)CC, barrier 307 ± 9 kJ/mol, ΔE -27 ± 3 kJ/mol
* C=C(CC)C(C)(Br)CC, barrier 312 ± 9 kJ/mol, ΔE -30 ± 3 kJ/mol